Calculated reactions (gas phase, no zero-point energy; reactants and products apart; closed-shell steps only)

CC(=C(\O)[CH3:2])/C(C)=[CH:1]/CO>>C/C(C(O)=[CH2:2])=C(\C)[CH2:1]CO
broken C2–H3; formed C1–H3
ΔE = -9 ± 2 kJ/mol, Ea = 160 ± 2 kJ/mol

C/C(O)=C(C)\C(C)=[CH:1]\[CH2:2][OH:3]>>CC(/C(C)=C(\C)O)=[C:1]=[CH2:2].[OH2:3]
broken C1–H4, C2–O3; formed O3–H4
ΔE = 87 ± 2 kJ/mol, Ea = 336 ± 2 kJ/mol

CC(=C\CO)/C(C)=[C:1](\[CH3:2])[OH:3]>>CC(/C(C)=C/CO)=[C:1]=[O:3].[CH4:2]
broken C1–C2, O3–H4; formed C2–H4
ΔE = 49 ± 2 kJ/mol, Ea = 379 ± 2 kJ/mol

CC(=C(\O)[CH3:3])/[C:2](=C/CO)[CH3:1]>>CC(C(O)=[CH2:3])=[C:2]=CCO.[CH4:1]
broken C1–C2, C3–H4; formed C1–H4
ΔE = 120 ± 2 kJ/mol, Ea = 386 ± 2 kJ/mol

CC(=C(\O)[CH3:2])/C(C)=[CH:1]/CO>>CC1=C(C)[CH:1](CO)[CH:2]=C1O.[H:3][H:4]
broken C2–H3, C2–H4; formed C1–C2, H3–H4
ΔE = 52 ± 2 kJ/mol, Ea = 407 ± 9 kJ/mol

CC/C([CH2:3][CH2:2][CH3:1])=[C:4](/C)F>>CCC(=[CH2:3])[CH:4](C)F.[CH2:1]=[CH2:2]
broken C1–H5, C2–C3; formed C4–H5
ΔE = 116 ± 3 kJ/mol, Ea = 264 ± 3 kJ/mol

CCC/C(CC)=[C:1](\[CH3:2])[F:3]>>CCCC(CC)=[C:1]=[CH2:2].[FH:3]
broken C1–F3, C2–H4; formed F3–H4
ΔE = 113 ± 3 kJ/mol, Ea = 292 ± 3 kJ/mol

CC/C(=C(\F)[CH3:3])[CH2:2][CH2:1]C>>CCC(C(F)=[CH2:3])=[CH2:2].C[CH3:1]
broken C1–C2, C3–H4; formed C1–H4
ΔE = 91 ± 3 kJ/mol, Ea = 337 ± 9 kJ/mol

C/C=C\SC[SH:3].CC(CP)[CH:1]=[O:2]>>C/C=C\SC[S:3][C@@H:1]([C@@H](C)CP)[OH:2]
broken S3–H4; formed C1–S3, O2–H4
ΔE = -67 ± 4 kJ/mol, Ea = 146 ± 4 kJ/mol

C1CSB([CH3:1])C1.OCSC[CH:3]=[NH:2]>>OCSC[CH:3]([CH2:1]B1CCCS1)[NH2:2]
broken C1–H4; formed C1–C3, H4–N2
ΔE = -74 ± 4 kJ/mol, Ea = 220 ± 4 kJ/mol

C1CS[B:2]([CH3:1])C1.N=C[CH2:3]SCO>>N=C[CH:3](SCO)[B:2]1CCCS1.[CH4:1]
broken C1–B2, C3–H4; formed C1–H4, B2–C3
ΔE = -24 ± 4 kJ/mol, Ea = 227 ± 4 kJ/mol

C=C1C[C@@](C)(N)[CH2:1][C@@H:2]([Cl:3])N1>>C=C1CC(C)(N)[CH:1]=[CH:2]N1.[ClH:3]
broken C1–H4, C2–Cl3; formed Cl3–H4
ΔE = 71 ± 3 kJ/mol, Ea = 104 ± 3 kJ/mol

C[C@:3]1([NH2:4])C[C@@H](Cl)NC(=[CH2:1])[CH2:2]1>>C[C:3](CC(Cl)NC([CH3:1])=[CH2:2])=[NH:4]
broken C2–C3, N4–H5; formed C1–H5
ΔE = 53 ± 3 kJ/mol, Ea = 235 ± 3 kJ/mol

C[C@@]1(N)CC(=[CH2:1])[NH:2][C@H](Cl)C1>>C[C@@]1(N)CC([CH3:1])=[N:2][C@H](Cl)C1
broken N2–H3; formed C1–H3
ΔE = -8 ± 3 kJ/mol, Ea = 272 ± 3 kJ/mol

C[C@@]1(N)CC(=[CH2:1])[NH:4][C@H:3](Cl)[CH2:2]1>>CC(N)(CC([CH3:1])=[NH:4])/[CH:2]=[CH:3]/Cl
broken C2–H5, C3–N4; formed C1–H5
ΔE = 69 ± 3 kJ/mol, Ea = 308 ± 3 kJ/mol

CC(CF)=[C:3]=[O:4].C[NH:2]/C(N)=C\[CH3:1]>>C/C(CF)=[CH:3]/[OH:4].C/[N:2]=C(\N)C=[CH2:1]
broken C1–H5, N2–H6; formed H5–C3, H6–O4
ΔE = -17 ± 4 kJ/mol, Ea = 110 ± 4 kJ/mol

C/[CH:1]=C(/N)[NH:2]C.C[C:3](CF)=[C:4]=O>>C[C@H:1](/C(N)=[N:2]/C)[C@:3](C)(CF)[CH:4]=O
broken N2–H5; formed C1–C3, H5–C4
ΔE = -146 ± 4 kJ/mol, Ea = 179 ± 4 kJ/mol

CN/[C:2](N)=[CH:1]\C.O=[C:4]=C(CF)[CH3:3]>>CN[C:2](N)([CH2:1]C)[C:4](=O)C(CF)=[CH2:3]
broken C3–H5; formed C1–H5, C2–C4
ΔE = -93 ± 4 kJ/mol, Ea = 201 ± 4 kJ/mol

CC/[C:1](C[OH:2])=C1\CNCN1C>>CC[CH:1](C[O-:2])C1=[N+](C)CNC1
broken O2–H3; formed C1–H3
ΔE = 167 ± 3 kJ/mol, Ea = 229 ± 3 kJ/mol

CC/[C:1](CO)=C1\C[NH:2][CH2:3][N:4]1C>>CC[CH:1](CO)/C(C[N:2]=[CH2:3])=[N:4]/C
broken N2–H5, C3–N4; formed C1–H5
ΔE = 40 ± 3 kJ/mol, Ea = 284 ± 9 kJ/mol

CC/C(CO)=[C:1]1/N(C)C[NH:3][CH2:2]1>>CC/C(CO)=[CH:1]/N(C)C[N:3]=[CH2:2]
broken C1–C2, N3–H4; formed C1–H4
ΔE = 76 ± 3 kJ/mol, Ea = 461 ± 3 kJ/mol

CC1CC([NH2:1])=[N:2]C1=O>>CC1CC(=[NH:1])[NH:2]C1=O
broken N1–H3; formed N2–H3
ΔE = -12 ± 2 kJ/mol, Ea = 203 ± 2 kJ/mol

C[CH:1]1CC(N)=NC1=[O:2]>>C[C:1]1=C([OH:2])N=C(N)C1
broken C1–H3; formed O2–H3
ΔE = 73 ± 2 kJ/mol, Ea = 327 ± 2 kJ/mol

C[CH:1]1C(=[O:3])N=C(N)[CH2:2]1>>C[CH:1]1/C(=N\C(N)=[CH2:2])[O:3]1
broken C1–C2; formed C1–O3
ΔE = 263 ± 2 kJ/mol, Ea = 330 ± 3 kJ/mol

N[C:3]1=N[C:4](=O)[CH:2]([CH3:1])C1>>N[CH:3](C[CH:2]=[CH2:1])N=[C:4]=O
broken C1–H5, C2–C4; formed C3–H5
ΔE = 110 ± 2 kJ/mol, Ea = 396 ± 2 kJ/mol

CC1C(=[O:2])N=C(N)[CH2:1]1>>CC1C([OH:2])=NC(N)=[CH:1]1
broken C1–H3; formed O2–H3
ΔE = 77 ± 2 kJ/mol, Ea = 428 ± 2 kJ/mol

CC1C(=O)N=[C:2]([NH2:3])[CH2:1]1>>CC(C(=O)N=[C:2]=[NH:3])[CH3:1]
broken C1–C2, N3–H4; formed C1–H4
ΔE = 98 ± 2 kJ/mol, Ea = 442 ± 2 kJ/mol

C1=CC([O:2][OH:1])=C([OH:3])CO1>>C1=CC(=[O:2])C(=[O:3])CO1.[OH2:1]
broken O1–O2, O3–H4; formed O1–H4
ΔE = -265 ± 2 kJ/mol, Ea = 15 ± 2 kJ/mol

OOC1=C(O)[CH2:1][O:2]C=C1>>OO/C(=C/C=[O:2])C(O)=[CH2:1]
broken C1–O2
ΔE = -8 ± 2 kJ/mol, Ea = 113 ± 2 kJ/mol

C/C(=C\Cl)C1=[N:1][CH:2]1[NH2:3]>>C/C(=C\Cl)C(=[NH:1])[CH:2]=[NH:3]
broken N1–C2, N3–H4; formed N1–H4
ΔE = -82 ± 2 kJ/mol, Ea = 124 ± 9 kJ/mol

C/C(=C\Cl)C1=[N:1][CH:2]1N>>C/C(=C\Cl)C(=[NH:1])[C:2]N
broken N1–C2, C2–H3; formed N1–H3
ΔE = 48 ± 2 kJ/mol, Ea = 183 ± 2 kJ/mol

C/C(C1=NC1[NH2:2])=[CH:1]\Cl>>CC1=C2[N-][C@@H]2[NH2+:2][C@@H:1]1Cl
formed C1–N2
ΔE = 269 ± 2 kJ/mol, Ea = 287 ± 2 kJ/mol

C/C(C1=N[CH:2]1N)=[CH:1]\Cl>>C/C(=C1N=[C:2]\1N)[CH2:1]Cl
broken C2–H3; formed C1–H3
ΔE = 9 ± 2 kJ/mol, Ea = 360 ± 3 kJ/mol

CC1CCO/C1=[C:1](/[OH:2])[F:3]>>CC1CCOC1=[C:1]=[O:2].[FH:3]
broken C1–F3, O2–H4; formed F3–H4
ΔE = 70 ± 3 kJ/mol, Ea = 221 ± 3 kJ/mol

F/C(=C1\OCC[CH:2]1[CH3:1])[OH:3]>>FC(C1=[CH:2]CCO1)=[O:3].[CH4:1]
broken C1–C2, O3–H4; formed C1–H4
ΔE = -24 ± 3 kJ/mol, Ea = 267 ± 3 kJ/mol

CCCC(NC)(OC)C([CH3:1])=[NH:2]>>CCCC(NC)(OC)C(=[CH2:1])[NH2:2]
broken C1–H3; formed N2–H3
ΔE = 16 ± 3 kJ/mol, Ea = 298 ± 3 kJ/mol

CNC(OC)(C(C)=N)[CH2:3][CH2:2][CH3:1]>>CNC(OC)(C(C)=N)[CH:3]=[CH2:2].[CH4:1]
broken C1–C2, C3–H4; formed C1–H4
ΔE = 94 ± 3 kJ/mol, Ea = 426 ± 9 kJ/mol